Calculated reactions, lowest barriers found (electronic energies, gas phase; reactants and products apart; closed-shell steps only; ±0.6 kcal/mol)

{
 "reactant": "N[C@]12O[C@H]1C[C@@H]2O",
 "reactions_kcal_mol": [
  {
   "product": "N[C@@]1(C=O)C[C@@H]1O",
   "reaction_energy": -18.1,
   "barrier": 30.1
  },
  {
   "product": "NC(=O)[C@@H]1C[C@@H]1O",
   "reaction_energy": -40.8,
   "barrier": 42.2
  },
  {
   "product": "NC1=C(O)CC1O",
   "reaction_energy": -14.5,
   "barrier": 46.5
  },
  {
   "product": "N=C1[C@@H](O)C[C@@H]1O",
   "reaction_energy": -13.1,
   "barrier": 58.3
  },
  {
   "product": "[NH3+][C-]1OC1CC=O",
   "reaction_energy": 42.1,
   "barrier": 60.7
  },
  {
   "product": "N[C@]1(O)C=C[C@@H]1O",
   "reaction_energy": -13.1,
   "barrier": 64.3
  },
  {
   "product": "N[C@@]12C=C[C@@H]1O2.O",
   "reaction_energy": 33.2,
   "barrier": 73.5,
   "type": "loss of water"
  },
  {
   "product": "C[C@@H]1O[C@]1(N)C=O",
   "reaction_energy": -17.7,
   "barrier": 77.9
  },
  {
   "product": "N=C1OC1CCO",
   "reaction_energy": -5.4,
   "barrier": 90.3
  }
 ]
}

---

{
 "reactant": "CCC[C@H]1N(CC)[C@@]1(C)N",
 "reactions_kcal_mol": [
  {
   "product": "CCC/C(=N\\CC)C(C)N",
   "reaction_energy": -12.7,
   "barrier": 55.8
  },
  {
   "product": "CCC/C(=N/CC)C(C)N",
   "reaction_energy": -8.8,
   "barrier": 57.2
  },
  {
   "product": "C=C.CCC[C@H]1N[C@@]1(C)N",
   "reaction_energy": 22.2,
   "barrier": 74.3,
   "type": "loss of ethylene"
  }
 ]
}

---

{
 "reactant": "CC=C1CC1.N#CC1CSC1",
 "reactions_kcal_mol": [
  {
   "product": "CC(N=C=C1CSC1)C1CC1",
   "reaction_energy": -3.8,
   "barrier": 39.0,
   "type": "addition"
  },
  {
   "product": "C=CC1(/N=C/C2CSC2)CC1",
   "reaction_energy": -11.6,
   "barrier": 41.0,
   "type": "addition"
  },
  {
   "product": "CC(C(=N)C1CSC1)C1=CC1",
   "reaction_energy": 5.7,
   "barrier": 44.1,
   "type": "addition"
  },
  {
   "product": "CC(/N=C/C1CSC1)C1=CC1",
   "reaction_energy": 12.8,
   "barrier": 50.0,
   "type": "addition"
  }
 ]
}

---

{
 "reactant": "CC/C=N/C(CN)OC",
 "reactions_kcal_mol": [
  {
   "product": "C/C=C\\NC(CN)OC",
   "reaction_energy": 3.5,
   "barrier": 75.5,
   "type": "[1,3] hydrogen shift"
  }
 ]
}